Calculated reactions, lowest barriers found (gas phase, electronic energies; reactants and products apart; closed-shell steps only)

CCN1CO/C(=C\CN)C1

| product | barrier (kcal/mol) | reaction energy (kcal/mol) | kind |
|---|---|---|---|
| CCN1CC(=O)C(CN)C1 | 48 ± 1 | -19 ± 1 | [1,3] shift of a group |
| C=C(CCN)OC/N=C/C | 62 ± 1 | 4 ± 1 |  |
| C=NCC(=O)C(CC)CN | 82 ± 2 | -6 ± 1 |  |
| CCN1CO[C@@H]([C@@H]2CN2)C1 | 88 ± 1 | 14 ± 1 |  |
| CCN(C=C=CCN)CO | 95 ± 1 | 22 ± 1 |  |
| C=C1CN(CC)CO1.C=N | 102 ± 1 | 23 ± 1 |  |

---

C[C@@H]1NCN2SCC(=O)[C@@H]2N1

| product | barrier (kcal/mol) | reaction energy (kcal/mol) | kind |
|---|---|---|---|
| C/C=N/CN1SCC(=O)C1N | 61 ± 1 | 10 ± 1 |  |
| CC1/N=C/C(=O)CSNCN1 | 61 ± 1 | 13 ± 1 |  |
| C=N[C@@H](C)N[C@@H]1NSCC1=O | 62 ± 1 | 13 ± 1 |  |
| C=CNC1C(=O)CSN1CN | 74 ± 1 | 16 ± 1 |  |
| C[C@@H]1NCN2SC=C(O)[C@@H]2N1 | 83 ± 1 | 12 ± 1 | [1,3] hydrogen shift |
| CC1NCN2SCC(O)=C2N1 | 92 ± 1 | 7 ± 1 | [1,3] hydrogen shift |

---

C=CC(=O)CBr.O=C=C(F)NO

| product | barrier (kcal/mol) | reaction energy (kcal/mol) | kind |
|---|---|---|---|
| C=C[C@@]1(CBr)OC(=O)[C@]1(F)NO | 14 ± 1 | -44 ± 1 | [2+2] cycloaddition |
| O=C=C(F)N(O)C/C=C(\O)CBr | 15 ± 1 | -15 ± 1 | addition |
| C=CC(O)(CBr)OC(=O)C(=N)F | 19 ± 1 | -87 ± 1 |  |
| C=C/C(=C\Br)OC(=O)C(F)NO | 28 ± 1 | -38 ± 1 | addition |